Loss of acetic acid: 7 computed examples (electronic energies, gas phase; products apart; closed-shell steps only; ±0.6 kcal/mol)

(reaction energy, barrier; kcal/mol)
CC(O)(O)CCN>>CC(=O)O.CCN  3  86
C=C(O)OC(C)(N)C=O>>CC(=N)C=O.CC(=O)O  -14  21
C=C(O)OC(C)(N)C=O>>C=C(N)C=O.CC(=O)O  -15  30
CPC(S)(NO)OC(C)=O>>CC(=O)O.CP/C(S)=[NH+]\[O-]  7  16
C=C(O)OC(=S)S>>CC(=O)O.S=C=S  -36  23
CPC(S)(NO)OC(C)=O>>CC(=O)O.CPC(=S)NO  -7  24
C=C(O)OC(C)(N)C=O>>CC(=O)O.CC(N)=C=O  -1  48